Addition, calculated barrier and reaction energy (gas phase, electronic energies; relative to separate molecules; closed-shell steps only)

(barrier, reaction energy; kcal/mol)
CBC.COC(=O)CC(N)=O → COC(CC(N)=O)OB(C)C: 7.3 ± 0.8, -37.4 ± 0.8
C=P.CC(=O)OCCCO → CPOCCCOC(C)=O: 25.5 ± 0.7, -36.0 ± 0.7
C#COCC=C.NC1C2=C1[SiH2]2 → C#COCCC[Si@@H]1C2=C1[C@H]2N: 33.6 ± 0.8, -35.8 ± 0.8
CO/C=C(\C)S.FC1=NC(F)C1 → CO[C@H]([C@@H](C)S)N1C(F)=C[C@@H]1F: 37.5 ± 0.8, -10.7 ± 0.8
C=P.COC(=O)CC(C)=O → C=POC(C)CC(=O)OC: 38.0 ± 0.7, -27.2 ± 0.7
CC(=O)OCF.Nc1ccccc1 → C[C@](O)(OCF)[C@@H]1C=CC=CC1=N: 39.4 ± 0.9, 22.9 ± 0.9
C=CC(=C)C.COC(=O)CCN → C=C(C)C(C)O/C(=C\CN)OC: 48.6 ± 0.8, 15.3 ± 0.8
COC(=O)Cc1ccc(Cl)cc1.P → COC(=O)CC1=CC=C(Cl)C(P)C1: 56.0 ± 2.2, 6.1 ± 0.9
CC(=O)OCOC(F)(F)F.P → CC(OP)OCOC(F)(F)F: 68.2 ± 0.8, -3.3 ± 0.8
COC(=O)C[Si](C)(C)C.c1c[nH]cn1 → COC(O)(C[Si](C)(C)C)c1c[nH]cn1: 79.5 ± 1.0, 2.0 ± 1.0